Computed reactions and their energies (electronic energies, gas phase; relative to separate molecules; closed-shell steps only; from a machine-learned potential, ±3 kJ/mol)

Reactant: C#CC(C)N=N.C/C=C/N=O
Product: C[C@H]1C=NOC=C1[C@@H](C)N=N
Reaction energy: -257 kJ/mol

Reactant: C#CC(C)N=N.C/C=C/N=O
Product: CCC(C=C=C(C)N=N)N=O
Reaction energy: -109 kJ/mol


Reactant: S/C=C(\Br)C1CC1
Product: C=C(C)/C(Br)=C/S
Reaction energy: -36 kJ/mol


Reactant: CN(C)/C=C(\S)C1CC1
Product: CN(C)C1CCC=C1S
Reaction energy: -100 kJ/mol